[R]C=CCS (loss of hydrogen): computed barriers for 5 substituents R (electronic energies, gas phase; products apart; closed-shell steps only; lowest routes found; from a machine-learned potential, ±0.4 kcal/mol)

R = dimethylphosphino: CP(C)/C=C/CS → CP(C)/C=C/C=S.[H][H]

| R | barrier (kcal/mol) | reaction energy (kcal/mol) |
|---|---|---|
| methyl | 85.0 | 29.2 |
| dimethylphosphino | 87.3 | 29.4 |
| H | 86.2 | 30.5 |
| methylthio | 83.6 | 27.7 |
| allyl | 85.0 | 31.9 |